Easiest reactions found, calculated (electronic energies, gas phase; reactants and products apart; closed-shell steps only)

Start: CS[C@@]1(N)C[C@@]1(C)F

| product | barrier (kJ/mol) | reaction energy (kJ/mol) | kind |
|---|---|---|---|
| CC1(F)CC1=N.CS | 287 ± 2 | +145 ± 2 | loss of methanethiol |

Start: C#CC1(S)CO1.C=C=NN=C=O

| product | barrier (kJ/mol) | reaction energy (kJ/mol) | kind |
|---|---|---|---|
| N#CC/C=C(\N=C=O)C1(S)CO1 | 132 ± 9 | -418 ± 4 |  |
| C#CC1(S/C(C)=N\N=C=O)CO1 | 173 ± 4 | -186 ± 4 | addition |
| C#CC1(SC)CO1.[C-]#[N+]N=C=O | 234 ± 4 | +16 ± 4 |  |